Calculated barriers (gas phase, electronic energies; from a machine-learned potential, ±0.6 kcal/mol)

Start: BCC(N)(O)C#CN

| product | barrier (kcal/mol) | kind |
|---|---|---|
| NC#C[BH2-]CC(=[NH2+])O | 8.6 | [1,3] shift of a group |
| B/C=C(/N)C#CN.O | 44.6 | loss of water |
| B=C.NC=C=C(N)O | 62.8 |  |
| BCC(N)(O)C=C=N | 77.1 |  |